Isomers, calculated energies in kJ/mol (electronic energies, gas phase; best shapes found; ±3 kJ/mol)

| isomer | energy |
|---|---|
| CC[C@H]1N=C(C)O[C@@H]1C | 0 |
| C=C1N[C@H](CC)[C@@H](C)O1 | 62 |
| C=C=N[C@H](CC)[C@@H](C)O | 141 |

| isomer | energy |
|---|---|
| C=C(Br)[C@]1(O)CC=C[C@H]1C | 0 |
| C=CCC(C)C(=O)C(=C)Br | 28 |
| C=C(Br)[C@]12C[C@H](C[C@H]1C)O2 | 63 |
| C=CCC1C/C(=C(\C)Br)O1 | 91 |
| C=C(Br)[C@]12[CH-][C@H](C[C@H]1C)[OH+]2 | 403 |

| isomer | energy |
|---|---|
| C=NCCC1=NCC(C)O1 | 0 |
| C[C@H]1CN2CN=CC[C@H]2O1 | 6 |
| C=CCN1CN=CCC1O | 53 |

| isomer | energy |
|---|---|
| C/N=C1\CCCCC1C | 0 |
| C=NC(=C)C(C)CCC | 90 |
| C=CCC(C)C(=C)NC | 100 |

| isomer | energy |
|---|---|
| COc1ccoc1Br | 0 |
| COC=C=CC(=O)Br | 51 |
| C#CC(OC)C(=O)Br | 92 |
| C#CC(Br)(C=O)OC | 120 |
| COC1=C=COC1Br | 201 |

| isomer | energy |
|---|---|
| C=C(F)C(=C)CCN | 0 |
| NCCC1=C(F)CC1 | 35 |
| F[C@]12CC[C@@H]1CCN2 | 40 |

| isomer | energy |
|---|---|
| O=C1[C@H]2C=C[C@H]3[C@@H]1N3C2 | 0 |
| O=C=C1C=CC=CCN1 | 47 |
| O=CC12C=CC=C1CN2 | 141 |
| O=C1C2=CC=CC1CN2 | 152 |
| O=C1[C@]23CC=C[C@@]12NC3 | 206 |
| O=C1[C@H]2CC=C[C@@]13N[C@@H]23 | 226 |

| isomer | energy |
|---|---|
| CCC[SiH](C)C#N | 0 |
| [C-]#[N+][SiH](C)CCC | 15 |
| CCC[Si]1(C)C=N1 | 137 |
| C=[Si](C=N)CCC | 222 |

| isomer | energy |
|---|---|
| O=C(Br)C1=NCNC1O | 0 |
| O=C(Br)C1=CNCN1O | 139 |
| [CH2-]/[NH+]=C\C(=N/O)C(=O)Br | 264 |

| isomer | energy |
|---|---|
| C/C=C(\Br)C(=O)CC | 0 |
| CCC(Br)=C=C(C)O | 99 |
| CCC(O)=C=C(C)Br | 100 |
| CC#CC(C)(O)CBr | 100 |
| CC#CC(O)(Br)CC | 101 |